Easiest reactions found, calculated (electronic energies, gas phase; reactants and products apart; machine-learned potential)

# CC(C)CSC1(C)CO1
1. CC(C)CSC(C)C=O; ΔE -79 ± 3 kJ/mol, barrier 192 ± 3 kJ/mol
2. C=C(CO)SCC(C)C; ΔE -39 ± 3 kJ/mol, barrier 220 ± 3 kJ/mol
3. CC(=O)CSCC(C)C; ΔE -113 ± 3 kJ/mol, barrier 236 ± 3 kJ/mol
4. C[C@@H]1CS[C@](C)(CO)C1; ΔE -135 ± 3 kJ/mol, barrier 293 ± 3 kJ/mol
5. CC(=S)COCC(C)C; ΔE -26 ± 3 kJ/mol, barrier 300 ± 3 kJ/mol
6. CC(C)CSC1(C)[CH-][OH+]1; ΔE +259 ± 3 kJ/mol, barrier 311 ± 3 kJ/mol  ([1,2] hydrogen shift)


# C=C=C.c1ccoc1
1. C=C1C[C@@H]2C=C[C@H]1O2; ΔE -96 ± 1 kJ/mol, barrier 98 ± 1 kJ/mol  ([4+2] cycloaddition)
2. C#CCC1C=COC1; ΔE -20 ± 1 kJ/mol, barrier 189 ± 1 kJ/mol  (addition)
3. C=C=CC1C=CCO1; ΔE -15 ± 1 kJ/mol, barrier 228 ± 1 kJ/mol  (addition)


# C=C(F)C(CF)PNP
1. C/C(F)=C/CF.P=NP; ΔE +112 ± 3 kJ/mol, barrier 148 ± 3 kJ/mol
2. C[C@@]1(F)PNP[C@H]1CF; ΔE -92 ± 3 kJ/mol, barrier 197 ± 9 kJ/mol
3. C[C@@]1(F)[C@H](CF)P1NP; ΔE -5 ± 3 kJ/mol, barrier 217 ± 3 kJ/mol
4. FC[C@@H]1PNPC[C@H]1F; ΔE -112 ± 3 kJ/mol, barrier 226 ± 3 kJ/mol
5. C=C(F)/C=C/F.PNP; ΔE +101 ± 3 kJ/mol, barrier 246 ± 3 kJ/mol
6. C=C(F)C(=C)PNP.F; ΔE +36 ± 3 kJ/mol, barrier 251 ± 3 kJ/mol  (loss of hydrogen fluoride)
7. C=C=C(CF)PNP.F; ΔE +96 ± 3 kJ/mol, barrier 301 ± 3 kJ/mol  (loss of hydrogen fluoride)


# FC1=C(/N=C(/Cl)Br)NO1
1. N=C(/N=C(/Cl)Br)C(=O)F; ΔE -313 ± 3 kJ/mol, barrier 64 ± 9 kJ/mol  (ring opening)
2. F[C@@]12ONC1=N[C@]2(Cl)Br; ΔE +165 ± 3 kJ/mol, barrier 234 ± 3 kJ/mol  (ring closure (ring of 4))


# C=C=CCl.c1ccoc1
1. Cl/C=C1/C[C@@H]2C=C[C@H]1O2; ΔE -111 ± 3 kJ/mol, barrier 78 ± 3 kJ/mol  ([4+2] cycloaddition)
2. C=C1[C@@H]2C=C[C@@H](O2)[C@@H]1Cl; ΔE -110 ± 3 kJ/mol, barrier 88 ± 3 kJ/mol  ([4+2] cycloaddition)
3. C#C[C@@H](Cl)[C@@H]1C=COC1; ΔE -26 ± 3 kJ/mol, barrier 182 ± 3 kJ/mol  (addition)
4. ClC#CCC1C=COC1; ΔE -9 ± 3 kJ/mol, barrier 195 ± 3 kJ/mol  (addition)


# C=C=C.CN
1. C#CC.CN; ΔE -6 ± 1 kJ/mol, barrier 201 ± 2 kJ/mol  (hydrogen shift, carried by another molecule)


# C[Si](C)(C)CC(O)[N+](=O)[O-]
1. C[Si](C)(C)CC=O.O=NO; ΔE +43 ± 3 kJ/mol, barrier 96 ± 3 kJ/mol
2. C[Si](C)(C)/C=C/O.O=NO; ΔE +75 ± 3 kJ/mol, barrier 174 ± 3 kJ/mol
3. C=CO.C[Si](C)(C)ON=O; ΔE -7 ± 3 kJ/mol, barrier 186 ± 3 kJ/mol
4. C[Si](C)(C)CC(O)ON=O; ΔE -1 ± 3 kJ/mol, barrier 209 ± 3 kJ/mol  ([1,2] shift of a group)


# C=C/C=C/OC.C=C=CF
1. C=C1CC=C[C@@H](OC)[C@@H]1F; ΔE -244 ± 3 kJ/mol, barrier 89 ± 3 kJ/mol  ([4+2] cycloaddition)
2. COC=C=CCC/C=C\F; ΔE -97 ± 3 kJ/mol, barrier 176 ± 3 kJ/mol  (addition)
3. CO/C=C/C(C)CC#CF; ΔE -41 ± 3 kJ/mol, barrier 180 ± 3 kJ/mol  (addition)